Isomers by computed energy, kJ/mol (electronic energies, gas phase; best shapes found; ±2 kJ/mol)

CCC(=N)NS < CCC(=S)NN < CCC1(S)NN1 < CC/C(S)=[NH+]/[NH-]
0, 23, 128, 146

---

C[C@@H](Cl)C1=NCC[C@H](Br)C1 < C=CCC/N=C(\Br)C(C)Cl < C=CC[C@](Br)(N=C)[C@@H](C)Cl
0, 92, 110

---

C=C(C)/C(F)=N\C#N < C=C1C(F)=N/C1=N\C < C=C/C(F)=N\C1=NC1 < C=C=C(F)N=C=NC < CC1=NC(F)=C2CN12 < C=C=C(F)/N=C/N=C ≈ C=CC1(F)N=C1N=C < C=C=C=N/C(F)=N/C
0, 110, 159, 166, 167, 179, 179, 182

---

N#CC1=CC(N)N=C1 < N#CC(=C=CN)C=N < N#C/C(C=N)=C\[C]N < N=C=C(C#CN)C=N < N=CC(=C=C[NH-])C#[NH+]
0, 120, 179, 218, 345

---

C=CN1[SiH2]CC(C)=C1C < C=C([SiH3])/N=C(/C)C(=C)C < C=C1N=C(C)C1(C)C[SiH3] < C=C=N/C(C)=C(/C)C[SiH3] < C=[C-][N+]1=C(C)C(C)C[SiH2]1 < C=[C-]/[N+]([SiH3])=C(\C)C(=C)C
0, 158, 160, 168, 199, 306

---

C=C([SiH3])C(=O)CC < C[C@H]1C[C@@H]([SiH3])C1=O < CC1([SiH3])CCC1=O < C=C=C(CC)O[SiH3] < C=C([SiH3])/C(O)=C/C
0, 14, 15, 24, 44